Calculated reaction energies (gas phase, electronic energies; products apart; closed-shell steps only; ±0.6 kcal/mol)

CO/C(=C/N)[C@@H:1]1C[C@@H:2]1[SH:3]>>CO/C(=C/N)[CH2:1]C[CH:2]=[S:3]
broken C1–C2, S3–H4; formed C1–H4
energy change -6.8 kcal/mol

CCOC[CH:1]([CH2:2]C)[CH2:3]C>>CCOC/[CH:1]=[CH:2]\C.C[CH3:3]
broken C1–C3, C2–H4; formed C3–H4
energy change 23.5 kcal/mol

CN1C=[C:2](O)[C@H](F)[C@H:1]1C>>C[N+]1=[C:1](C)[C@@H](F)[C@H:2](O)[CH-]1
broken C1–H3; formed C2–H3
energy change 30.0 kcal/mol

C[C@@H]1[C@@H](F)C([OH:1])=[CH:2]N1C>>C[C@@H]1[C@@H](F)C(=[O:1])[CH2:2]N1C
broken O1–H3; formed C2–H3
energy change -6.9 kcal/mol

C[C@@H:1]1[C@@H:2](F)C(O)=C[N:3]1C>>C[CH2:1]/[C:2](F)=C(O)\C=[N:3]\C
broken C1–N3, C2–H4; formed C1–H4
energy change 1.6 kcal/mol

C[C@@H:1]1[C@@H:2](F)[C:3](O)=C[N:4]1C>>C/[CH:1]=[C:2](/F)[CH:3](O)/C=[N:4]/C
broken C1–N4, C2–H5; formed C3–H5
energy change 9.5 kcal/mol

C[C@H]1N(C)C=[C:2]([OH:3])[C@@H:1]1F>>CC(N(C)C=[C:2]=[O:3])[CH2:1]F
broken C1–C2, O3–H4; formed C1–H4
energy change 20.6 kcal/mol